Lowest calculated barriers found (gas phase, no zero-point energy; reactants and products apart; ±0.5 kcal/mol)

reaction, reaction energy, barrier (kcal/mol)
CC(=O)COC(C)=O.N >> CC(=O)OCC(C)(N)O  -11  30
CC(=O)COC(C)=O.N >> CC(=O)COC(C)(N)O  4  43
C=C(C)CC(=O)OCCC >> C=C(C)CC(=O)O.C=CC  15  54
C=C(C)CC(=O)OCCC >> C=C(C)/C=C(\O)OCCC  22  72
C=C(C)CC(=O)OCCC >> CCCOC1C=C(C)CO1  18  87
C=C(C)CC(=O)OCCC >> CCCOC1(O)C=C(C)C1  33  88
C=C(C)CC(=O)OCCC >> C=C1COC(OCCC)C1  20  97
C=C(C)CC(=O)OCCC >> C[C@@H]1CC(=O)OC[C@H](C)C1  -13  104